Easiest reactions found, calculated (gas phase, no zero-point energy; products apart)

reaction, reaction energy, barrier (kcal/mol)
CCC(O)(COC)[SiH2]S -> C=C(O)CC.CO[SiH2]S | -15.7 ± 0.6 | 39.6 ± 0.6
CCC(O)(COC)[SiH2]S -> CC[C@H](COC)[Si@@H](O)S | -44.4 ± 0.6 | 47.9 ± 0.6
CCC(O)(COC)[SiH2]S -> CCC(=O)[SiH2]S.COC | 18.1 ± 0.6 | 98.8 ± 0.6
CC(/N=C(\F)Br)=C1\CCCN1 -> CC1=NC(F)(Br)[NH+]2CCC[C-]12 | 18.1 ± 0.8 | 25.0 ± 0.8
C=C/C=C/CC(C)CC -> CC[C@H](C)C[C@H]1C=CC1 | 12.7 ± 0.4 | 47.8 ± 0.4
C=C/C=C/CC(C)CC -> C/C=C\[C@H]1C[C@]1(C)CC | 7.0 ± 0.4 | 69.1 ± 0.4
C=C/C=C/CC(C)CC -> C/C=C\[C@H]1C[C@@]1(C)CC | 6.7 ± 0.4 | 69.5 ± 0.4